Calculated relative energies of isomers, kcal/mol (electronic energies, gas phase; best shapes found; from a machine-learned potential, ±0.5 kcal/mol)

isomer,energy
S[C@H]1C=CO[C@@H](Br)CC1,0
SC1CC=C(Br)OCC1,0
C=CC(Br)OC/C=C/S,17

---

isomer,energy
C=CCOC1CCCC1=O,0
C=CCOC(C=C)C(C)=O,16
C=C[C@H]1OC=CCO[C@H]1C,18